[1,3] shift of a group, calculated barrier and reaction energy (electronic energies, gas phase; closed-shell steps only; from a machine-learned potential)

barrier, reaction energy in kJ/mol
FC1OC[BH-]1/[S+]=C1/CCCO1 → F[C@@H]1OCBS[C@@]12CCCO2: 104 ± 3, -173 ± 3
CC1=C=C(F)NNCO1 → CC1=C(C(=N)F)NCO1: 188 ± 9, -239 ± 3
C#CC[Si](C)(C)Cl → C=C=C[Si](C)(C)Cl: 190 ± 2, -9 ± 2
O=CCC#CO → C=C=C(O)C=O: 229 ± 1, -63 ± 1
CC1=CC(S)O1 → CC1(S)C=CO1: 266 ± 2, 14 ± 2
C/N=C(/OCO)OC[SiH3] → CN(C[SiH3])C(=O)OCO: 315 ± 3, -110 ± 3